[1,3] hydrogen shift, calculated (gas phase, no zero-point energy; closed-shell steps only)

reaction energy in kcal/mol
C/N=C(\CCl)C(S)NC>>C/N=C(\CCl)C([S-])[NH2+]C  8.9 ± 0.6
C[C@@](N)(S)[C@](N)(F)Cl>>C[C@@]([NH3+])([S-])[C@](N)(F)Cl  15.7 ± 0.6
C=C=C1OCC=C=C1CO>>C=C=C1OCC=C/C1=C/O  -47.4 ± 0.4
C=C1NC(=S)C(=O)O1>>C=C1N=C(S)C(=O)O1  1.8 ± 0.6
C/C(=N\CS)NC(C)F>>C/C(=N\C(C)F)NCS  -1.9 ± 0.6
C[C@@H]1CO[Si@@H](O)B1N>>C[C@@H]1C[OH+][Si@@H]([O-])B1N  42.8 ± 0.6
CS(=O)(=O)[C@@H]1C(=O)OC[C@H]1N>>CS(=O)([O-])=C1C(=O)OCC1[NH3+]  26.3 ± 0.8
O=C1C[C@@H]2C[C@@H]2P1>>OC1=P[C@H]2C[C@H]2C1  5.5 ± 0.5
C=C(N)C(=C=O)NN>>CC(=N)C(=C=O)NN  -8.2 ± 0.6
C=C(F)C=C=C(C)C(N)O>>C=C(F)/C=C/C(C)=C(\N)O  -21.8 ± 0.7
C/[O+]=C/C(N)=O>>C[O+]=C=C([NH3+])[O-]  39.8 ± 0.4
C/C(S)=C1/CCNCO1>>CC(=S)C1CCNCO1  1.8 ± 0.6
C#CC(C)(N=C=CC)C(=C)N>>C#CC(C)(N=C=CC)C(C)=N  -2.6 ± 0.8
CC(C)=N/N=C/C=N>>CC(C)=NN=C=CN  21.2 ± 0.6
CC(C)(CF)C(=N)CN>>CC(C)(CF)/C(N)=C\N  6.5 ± 0.6
O=C1OC[C@@H](O)[C@H]1[SiH3]>>OC1=C([SiH3])C(O)CO1  16.1 ± 0.6
O=C1CC(C(=O)O)CO1>>O=C1CC(=C(O)O)CO1  26.1 ± 0.4
CC(=O)OC1COC(=O)C1>>C=C(O)OC1COC(=O)C1  28.0 ± 0.4
CC#C[C@@H]1C(=O)OC[C@@H]1C#N>>CC#CC1=C(O)OCC1C#N  15.0 ± 0.8
O=C1CC(Cl)CO1>>OC1=CC(Cl)CO1  20.5 ± 0.5
C/C(N)=C/O>>C=C([NH3+])[CH-]O  66.9 ± 0.3
CC(=O)OC1COC(=O)C1>>CC(=O)OC1C=C(O)OC1  21.4 ± 0.4
O=C1OC[C@@H](Cl)[C@@H]1Br>>OC1=C(Br)C(Cl)CO1  19.9 ± 0.6
COC[C@@H]1C(=O)OC[C@@H]1Br>>COCC1=C(O)OCC1Br  16.5 ± 0.7
CP(C)[C@@H]1COC(=O)[C@@H]1CO>>CP(C)C1COC(O)=C1CO  23.2 ± 0.8